Calculated reaction energies (gas phase, electronic energies; reactants and products apart)

From CC(=S)C1CP1.CC1=C(O)OO1
→ CC1=C(O[C@](C)(S)[C@H]2CP2)OO1: ΔE = -10 ± 1 kcal/mol  (addition)

From NCN(N)CN=O
→ C=NO.N=NCN: ΔE = +1 ± 1 kcal/mol
→ C=NO.N/C=N\N: ΔE = -12 ± 1 kcal/mol
→ NCN(N)/C=N\O: ΔE = -19 ± 1 kcal/mol
→ NCN([O-])CN=[NH2+]: ΔE = +7 ± 2 kcal/mol  ([1,3] shift of a group)
→ N.NC/N=C/N=O: ΔE = -7 ± 1 kcal/mol  (loss of ammonia)
→ C=N.NNCN=O: ΔE = +21 ± 1 kcal/mol
→ N.N/C=N/CN=O: ΔE = -19 ± 1 kcal/mol  (loss of ammonia)